Calculated reactions, lowest barriers found (electronic energies, gas phase; reactants and products apart)

Start: C[C@H]1CS[C@H](O)O1
  CC(CS)OC=O   barrier 38.3 ± 0.5 kcal/mol; ΔE = -3.9 ± 0.5 kcal/mol
  CC(O)CSC=O   barrier 47.5 ± 0.5 kcal/mol; ΔE = 0.3 ± 0.5 kcal/mol
  C/C=C/S.O=CO   barrier 64.2 ± 2.1 kcal/mol; ΔE = 12.4 ± 0.5 kcal/mol
  C=CCSC(O)O   barrier 68.1 ± 0.5 kcal/mol; ΔE = 15.8 ± 0.5 kcal/mol

---

Start: CCOC(O)C(=O)CC
  CCO[C@H]1O[C@]1(O)CC   barrier 50.6 ± 0.4 kcal/mol; ΔE = 18.2 ± 0.4 kcal/mol
  CCC(=O)C=O.CCO   barrier 53.1 ± 0.4 kcal/mol; ΔE = 18.3 ± 0.4 kcal/mol
  CC/C(O)=C/O.CC=O   barrier 62.3 ± 0.4 kcal/mol; ΔE = 21.5 ± 0.4 kcal/mol
  CC.CCOC=O.[C-]#[O+]   barrier 74.0 ± 0.4 kcal/mol; ΔE = 5.8 ± 0.4 kcal/mol
  C/C=C(/O)C(O)OCC   barrier 74.1 ± 0.4 kcal/mol; ΔE = 12.3 ± 0.4 kcal/mol

---

Start: C=C(S)OC(=O)C(F)NC
  C=C=S.CNC(F)C(=O)O   barrier 27.8 ± 0.7 kcal/mol; ΔE = 10.4 ± 0.7 kcal/mol
  C=C(S)OC(=O)/C=N\C.F   barrier 46.9 ± 0.7 kcal/mol; ΔE = 14.0 ± 0.7 kcal/mol
  C=C(S)O/C(O)=C(\F)NC   barrier 78.8 ± 0.7 kcal/mol; ΔE = 24.8 ± 0.7 kcal/mol

---

Start: N/C(O)=C/C(N)=N\CO
  NC(=O)/C=C(/N)NCO   barrier 8.1 ± 0.6 kcal/mol; ΔE = -24.8 ± 0.6 kcal/mol
  NC(/C=C(/[NH3+])[O-])=N/CO   barrier 37.8 ± 0.6 kcal/mol; ΔE = 16.8 ± 0.6 kcal/mol
  C=O.N=C(N)/C=C(/N)O   barrier 43.0 ± 0.6 kcal/mol; ΔE = 14.9 ± 0.6 kcal/mol
  N=C(/C=C(/N)O)NCO   barrier 44.2 ± 0.6 kcal/mol; ΔE = -2.9 ± 0.6 kcal/mol
  N=C(O)C/C(N)=N\CO   barrier 61.1 ± 0.6 kcal/mol; ΔE = -8.2 ± 0.6 kcal/mol
  NC(=C\C(N)O)/N=C/O   barrier 66.2 ± 0.7 kcal/mol; ΔE = 1.3 ± 0.6 kcal/mol

---

Start: C=CB1OC1N.CC/C(O)=N\N
  CC[C@](O)(N=N)[C@H](C)B1O[C@@H]1N   barrier 31.0 ± 0.8 kcal/mol; ΔE = -12.0 ± 0.8 kcal/mol

---

Start: CN(O)CC(=S)CF
  C=NC.OC(=S)CF   barrier 41.8 ± 0.6 kcal/mol; ΔE = -22.9 ± 0.6 kcal/mol
  C=C(S)CF.C=NO   barrier 42.2 ± 0.6 kcal/mol; ΔE = 10.1 ± 0.6 kcal/mol
  C=C(S)CF.CN=O   barrier 44.0 ± 0.6 kcal/mol; ΔE = 23.0 ± 0.6 kcal/mol
  C/N=C/C(=S)CF.O   barrier 48.0 ± 0.6 kcal/mol; ΔE = -27.2 ± 0.6 kcal/mol
  CN(O)C/C(S)=C\F   barrier 55.0 ± 0.6 kcal/mol; ΔE = 1.1 ± 0.6 kcal/mol
  CN(O)/C=C(/S)CF   barrier 56.1 ± 0.6 kcal/mol; ΔE = 1.3 ± 0.6 kcal/mol
  C=NCC(=S)CF.O   barrier 61.0 ± 0.6 kcal/mol; ΔE = -21.0 ± 0.6 kcal/mol

---

Start: CN[C@H]1O[C@@H]1CO
  C/N=C/C(O)CO   barrier 27.2 ± 0.5 kcal/mol; ΔE = -15.9 ± 0.5 kcal/mol
  C=O.CN/C=C/O   barrier 33.2 ± 0.5 kcal/mol; ΔE = 14.4 ± 0.5 kcal/mol
  CNC(O)/C=C/O   barrier 66.2 ± 0.5 kcal/mol; ΔE = -11.6 ± 0.5 kcal/mol
  CNC(O)/C=C\O   barrier 70.5 ± 0.5 kcal/mol; ΔE = -16.1 ± 0.5 kcal/mol
  C=C([O-])/C=[NH+]/C.O   barrier 86.9 ± 0.5 kcal/mol; ΔE = 7.3 ± 0.5 kcal/mol

---

Start: C=C(C(=O)Cl)N(O)CC
  C=C1C(=O)ON1CC.Cl   barrier 36.5 ± 0.6 kcal/mol; ΔE = 10.7 ± 0.6 kcal/mol
  C=C=NCC.O=C(O)Cl   barrier 57.5 ± 0.7 kcal/mol; ΔE = -16.9 ± 0.6 kcal/mol
  C/C(=N\O)C(=O)Cl.C=C   barrier 58.8 ± 0.6 kcal/mol; ΔE = 9.2 ± 0.6 kcal/mol
  C=C(/N=C\C)C(=O)Cl.O   barrier 63.4 ± 0.7 kcal/mol; ΔE = -24.5 ± 0.6 kcal/mol
  C=C=C(O)Cl.CCN=O   barrier 72.6 ± 2.1 kcal/mol; ΔE = 59.2 ± 0.7 kcal/mol
  C=C(C(=O)Cl)N(C)CO   barrier 90.0 ± 0.7 kcal/mol; ΔE = -28.1 ± 0.6 kcal/mol